[1,5] shift of a group, calculated barrier (electronic energies, gas phase; closed-shell steps only; machine-learned potential)

barrier in kcal/mol
NC1C=CN=C1C(=S)CCS>>NC1(C(=S)CCS)C=CC=N1  38.1 ± 0.8
C#C/C(C)=N\CCN>>C=NC(C)=C=CCN  74.8 ± 0.6
[O-]NCC1CC1>>[CH2-]C1CNOC1  35.7 ± 0.5
COc1c(N=O)cnn1N>>CO/N=C1/C=NN(N)C1=O  53.2 ± 0.8
[O-]NCC1CCC1>>[CH2-]C1CCONC1  72.6 ± 2.2
C=C(C)/C(C)=C/CCl>>C=C/C(C)=C(/C)CCl  51.3 ± 0.6
C=C(N)C(/N=C/C)=C(\C)NO>>C=C(N)/C(=N/C(C)O)C(C)=N  35.1 ± 0.8
NC1C=C(F)C1=C=O>>NC(=O)C1=C(F)C=C1  49.8 ± 0.6
[O-]NCC1CO1>>[O-]C1CNOC1  14.3 ± 0.4
C=C/C=C(\C)C(C)Br>>C/C=C(C)\C=C/CBr  46.8 ± 0.7
S=C1CC2(S)SCC2=N1>>SC1=C2CSSC(=N2)C1  60.6 ± 2.1
C/C(S)=C1\N=COCCO1>>CC1(S)CCO/C1=N/C=O  62.3 ± 0.7